Easiest reactions found, calculated (electronic energies, gas phase; products apart; closed-shell steps only; from a machine-learned potential)

reactant: C#CC[C@H]1O[C@@H]1[C@H]1CO1
product: C#C/C=C/[C@H](O)[C@H]1CO1
barrier: 249 ± 2 kJ/mol
reaction energy: -57 ± 2 kJ/mol

reactant: C#CC[C@H]1O[C@@H]1[C@H]1CO1
product: C#C/C=C\[C@H](O)[C@H]1CO1
barrier: 252 ± 2 kJ/mol
reaction energy: -59 ± 2 kJ/mol

reactant: C#CC[C@H]1O[C@@H]1[C@H]1CO1
product: C1=C2C[C@@H]2[C@@H]([C@H]2CO2)O1
barrier: 260 ± 2 kJ/mol
reaction energy: 36 ± 2 kJ/mol

reactant: C#CC[C@H]1O[C@@H]1[C@H]1CO1
product: C#CCCC(=O)C1CO1
barrier: 266 ± 9 kJ/mol
reaction energy: -105 ± 2 kJ/mol

reactant: C#CC[C@H]1O[C@@H]1[C@H]1CO1
product: C#CCC1O/C1=C\CO
barrier: 316 ± 2 kJ/mol
reaction energy: -17 ± 2 kJ/mol

reactant: C#CC[C@H]1O[C@@H]1[C@H]1CO1
product: C#CCC(O)/C=C1/CO1
barrier: 317 ± 2 kJ/mol
reaction energy: -18 ± 2 kJ/mol

reactant: O=[N+]([O-])[C@H]1O[C@@H]1C(F)F
product: O=CC(ON=O)C(F)F
barrier: 217 ± 3 kJ/mol
reaction energy: -82 ± 3 kJ/mol

reactant: O=[N+]([O-])[C@H]1O[C@@H]1C(F)F
product: [O-]/[N+](O)=C1\OC1C(F)F
barrier: 268 ± 3 kJ/mol
reaction energy: 139 ± 3 kJ/mol

reactant: C=C[C@H]1O[C@@H]1C1CC1
product: C=C[CH-]/[O+]=C\C1CC1
barrier: 220 ± 8 kJ/mol
reaction energy: 151 ± 1 kJ/mol

reactant: C=C[C@H]1O[C@@H]1C1CC1
product: C/C=C\C(=O)C1CC1
barrier: 233 ± 1 kJ/mol
reaction energy: -117 ± 1 kJ/mol

reactant: C=C[C@H]1O[C@@H]1C1CC1
product: C=CC(C=O)C1CC1
barrier: 244 ± 1 kJ/mol
reaction energy: -69 ± 1 kJ/mol

reactant: C=C[C@H]1O[C@@H]1C1CC1
product: C=CC(=O)CC1CC1
barrier: 257 ± 8 kJ/mol
reaction energy: -98 ± 1 kJ/mol

reactant: C=C[C@H]1O[C@@H]1C1CC1
product: C=CC(O)C=C1CC1
barrier: 309 ± 1 kJ/mol
reaction energy: 14 ± 1 kJ/mol

reactant: C=C[C@H]1O[C@@H]1C1CC1
product: C=C=CC(O)C1CC1
barrier: 313 ± 1 kJ/mol
reaction energy: 10 ± 1 kJ/mol

reactant: O[C@H]1O[C@H]1OC(F)(F)F
product: O=CC(O)OC(F)(F)F
barrier: 136 ± 3 kJ/mol
reaction energy: -70 ± 3 kJ/mol

reactant: O[C@H]1O[C@H]1OC(F)(F)F
product: O=C(O)COC(F)(F)F
barrier: 258 ± 3 kJ/mol
reaction energy: -145 ± 3 kJ/mol

reactant: O[C@H]1O[C@H]1OC(F)(F)F
product: O=C1OC1OC(F)(F)F.[H][H]
barrier: 410 ± 3 kJ/mol
reaction energy: 121 ± 3 kJ/mol